Isomers by computed energy, kcal/mol (gas phase, electronic energies; best shapes found; from a machine-learned potential, ±0.6 kcal/mol)

CC1CC(=O)SP(O)C1  0.0
CC1CC(=S)OP(O)C1  4.7
CC(CP=O)CC(=O)S  25.9
CC(C=C=O)CP(O)S  27.4

---

C#C/C(F)=C/C(C)=C=O  0.0
C#CC1(F)C=C(O)C1=C  15.3
C#C[C@]1(F)[C@@H]2C(=O)[C@]21C  22.0

---

O/N=C1\CN=CO1  0.0
O=NC1CN=CO1  18.4
O=CN1CC=NO1  25.9
[C-]#[N+]CC(O)N=O  35.5

---

CC/C=C/C[N+](=N)[O-]  0.0
CC/C=C/C/N=[NH+]/[O-]  9.5
CC/C=C/CN1NO1  48.1

---

C/C=N\C=C(\C)C(C)=O  0.0
C=C(/C=N/CC)C(C)=O  0.7
CCN=C=C(C)C(C)=O  1.9
C=C(O)C(C)=C=NCC  17.1
CC/N=C/C1(C)CC1=O  25.3
C/C=N\[C]/C(C)=C(/C)O  28.1

---

CCCC1N=CC=C1O  0.0
CCCC1=C(O)CC=N1  2.2
CCCC1(O)C=CC=N1  3.6
CCCC1=NC=CC1O  7.7
CCCC1=CC(O)C=N1  8.7
OC1CC=NC12CCC2  11.0
C[C@H]1C[C@]12N=CC[C@H]2O  12.5
CCC[C@]12N=CC[C@H]1O2  15.4